Easiest reactions found, calculated (electronic energies, gas phase; products apart; closed-shell steps only)

# CCSN=C=CN

| product | barrier (kcal/mol) | reaction energy (kcal/mol) |
|---|---|---|
| CC=S.N#CCN | 21 ± 1 | -14 ± 1 |
| C=C.N/C=C/N=S | 49 ± 2 | 18 ± 2 |
| C=C.NC=C=NS | 65 ± 1 | 29 ± 1 |

---

# O=C1CC=C(C(=O)Cl)O1

| product | barrier (kcal/mol) | reaction energy (kcal/mol) |
|---|---|---|
| O=C=CCC(=O)C(=O)Cl | 56 ± 1 | 23 ± 1 |
| Cl.O=C=C1C=CC(=O)O1 | 63 ± 1 | 29 ± 1 |
| O=C/C=C\C(=O)C(=O)Cl | 63 ± 1 | 25 ± 1 |
| O=C(Cl)c1ccc(O)o1 | 74 ± 1 | 4 ± 1 |